Loss of hydrogen, calculated (gas phase, electronic energies; products apart; closed-shell steps only; ±1.8 kJ/mol)

(barrier, reaction energy; kJ/mol)
C/C(N)=C/CCN>>CC(=N)/C=C\CN.[H][H]  286  +147
N=C(Br)/C(N)=N/CCl>>N=C(Br)C(=N)/N=C\Cl.[H][H]  297  +169
C[SiH2]C(C)Cl>>C=[SiH]C(C)Cl.[H][H]  386  +246
CO/C(N)=C\[SiH3]>>COC(=N)C=[SiH2].[H][H]  288  +182
[BH3-][N+](=C)CC=C>>BN1CC=CC1.[H][H]  218  -51
C[SiH2]C(C)Cl>>C[Si@@H]1C[C@H]1Cl.[H][H]  396  +198